Calculated reaction energies (gas phase, electronic energies; reactants and products apart; ±0.7 kcal/mol)

C[C@@](N)(C#N)[C@@](O)(Br)CN
  Br.CC(N)(C#N)C(=O)CN   reaction energy +16 kcal/mol  (loss of hydrogen bromide)
  CC(N)=C=N.NCC(=O)Br   reaction energy +40 kcal/mol
  CC(=N)C(O)(Br)CN.[C-]#[NH+]   reaction energy +35 kcal/mol
  CC(N)C#N.NCC(=O)Br   reaction energy +12 kcal/mol

* * *

C[C@@]1(F)CN=C[C@]1(Br)CN
  Br.CC1(F)C=NC=C1CN   reaction energy +25 kcal/mol  (loss of hydrogen bromide)
  Br.CC1(F)CN=C/C1=C/N   reaction energy +10 kcal/mol  (loss of hydrogen bromide)
  C=N.CC1(F)CNC=C1Br   reaction energy +30 kcal/mol
  CC1=CN=CC1(Br)CN.F   reaction energy +12 kcal/mol  (loss of hydrogen fluoride)
  C[C@@]1(F)CN[C@@H]2NC[C@@]21Br   reaction energy +16 kcal/mol
  CC1(F)C=NC=C1Br.CN   reaction energy +33 kcal/mol  (loss of methylamine)
  [C-]#[N+]C[C@@](C)(F)[C@@H](Br)CN   reaction energy +18 kcal/mol
  C=N.C[C@@]1(F)CN=C[C@H]1Br   reaction energy +25 kcal/mol

* * *

C=CC(O)CCl.ClC1=C(Br)OC1
  O/C(=C\C[C@@]1(Br)OC[C@@H]1Cl)CCl   reaction energy -44 kcal/mol  (addition)

* * *

CCC(=C=CN=O)C(C)C
  CC(C)C1=C(/C=N\O)C1C   reaction energy +1 kcal/mol
  CCC#C/C=N\OC(C)C   reaction energy -8 kcal/mol  ([1,5] shift of a group)
  C=C.CC(C)C#CCN=O   reaction energy +32 kcal/mol  (loss of ethylene)